[1,3] hydrogen shift, calculated reaction energy and barrier (electronic energies, gas phase; closed-shell steps only; ±0.6 kcal/mol)

reaction energy, barrier in kcal/mol
OCN[C@H](S)[C@@H]1CCS1 | OC[NH2+][C@H]([S-])[C@@H]1CCS1 | 16 | 30
CS(=O)/C=C(\[O-])CC#N | C[S+](O)/[C-]=C(\[O-])CC#N | 48 | 55
CCC(C)C(C)=N | C=C(N)C(C)CC | 4 | 68
CC(=O)OC/C(N)=C\N | CC(=O)O/C=C(\[NH3+])[CH-]N | 56 | 70
CC(C)=C(N)CC(=N)N | CC(C)=C(N)/C=C(\[NH-])[NH3+] | 49 | 75
C=C(CC)NCCl | C=C([CH-]C)[NH2+]CCl | 65 | 79